Partners for ClCc1ccc[nH]1: lowest computed barriers found (gas phase, electronic energies; relative to separate molecules; machine-learned potential, ±0.7 kcal/mol)

| partner | products | barrier (kcal/mol) | reaction energy (kcal/mol) |
|---|---|---|---|
| dimethylborane | CB(C)C1C=C(CCl)NC1 | 15.3 | -9.4 |
| borane | BC1C=C(CCl)NC1 | 3.4 | -8.8 |
| formaldehyde oxide | ClC[C@]12NC=C[C@H]1COO2 | -1.4 | -48.4 |
| methylborane | CBC1C=C(CCl)NC1 | 9.3 | -10.1 |
| hydroxyborane | OBC1(CCl)CC=CN1 | 29.6 | -6.9 |
| cyclopentadiene | ClC[C@]12NC=C[C@H]1[C@@H]1C=C[C@H]2C1 | 27.0 | -8.5 |
| methyl vinyl ether | CO[C@H](C)[C@H]1C=CN=C1CCl | 38.5 | -7.1 |
| 1,3-butadiene | C=CCCC1C=CN/C1=C\Cl | 43.8 | -1.4 |
| N,N-dimethylvinylamine | C[C@H](N(C)C)[C@]1(CCl)C=CC=N1 | 29.5 | -3.2 |
| phosphine | PC1(CCl)C=CCN1 | 44.0 | +4.8 |